Ring closure (ring of 4), calculated barrier (electronic energies, gas phase; closed-shell steps only; machine-learned potential, ±0.7 kcal/mol)

(barrier; kcal/mol)
- CC/C(Cl)=C(/C)C=O → CCC1(Cl)OC=C1C: 48
- C=Cc1ccc(Br)cc1 → BrC1=CC2CC=C2C=C1: 61
- O=[N+]([O-])c1ccc(CO)cc1 → [O-][N+]1=C2C=CC(CO)=CC2O1: 65
- C=Cc1ccc(P(C)C)cc1 → CP(C)C1=CC2CC=C2C=C1: 61
- O=[N+]([O-])c1ccc(C(F)(F)F)cc1 → [O-][N+]1=C2C=CC(C(F)(F)F)=CC2O1: 66
- C=C(O)/N=C(\C)C(S)CC → CC[C@@H](S)[C@@]1(C)CC(O)=N1: 38